Reactions found by calculation (gas phase, no zero-point energy; reactants and products apart; closed-shell steps only)

reactant: F[C@H]1C[C@@H]1C[SH:1].OC1CC[C:3]1=[O:2]
product: O[C@@H]1CC[C@:3]1([S:1]C[C@H]1C[C@@H]1F)[OH:2]
bonds: broken S1–H4; formed S1–C3, H4–O2
barrier: 34 ± 1 kcal/mol
reaction energy: -16 ± 1 kcal/mol

reactant: F[C@H]1C[C@@H]1C[SH:1].O=[C:2]1CC[CH:3]1[OH:4]
product: F[C@H]1C[C@@H]1C[SH:1].O=[CH:2]CC[CH:3]=[O:4]
bonds: broken S1–H5, C2–C3, O4–H6; formed S1–H6, H5–C2
barrier: 51 ± 1 kcal/mol
reaction energy: -10 ± 1 kcal/mol

* * *

reactant: CC(C)(CO)Sc1no[n:2]c1[OH:1]
product: CC(C)(CO)Sc1no[nH:2]c1=[O:1]
bonds: broken H3–O1; formed H3–N2
barrier: 60 ± 1 kcal/mol
reaction energy: 7 ± 1 kcal/mol

reactant: C[C:1](C)(Sc1nonc1[OH:4])[CH2:2][OH:3]
product: C[CH:1](C)Sc1nonc1[OH:4].[CH2:2]=[O:3]
bonds: broken C1–C2, O3–H6, H5–O4; formed C1–H5, H6–O4
barrier: 73 ± 1 kcal/mol
reaction energy: 20 ± 1 kcal/mol

* * *

reactant: FC1(Cl)[CH:3]=[CH:4]1.O=C[B:1]1S[CH2:2]1
product: O=C[B:1]1S[CH2:2][C@H:4]2[C@@](F)(Cl)[C@@H:3]12
bonds: broken B1–C2; formed B1–C3, C2–C4
barrier: 8 ± 1 kcal/mol
reaction energy: -71 ± 1 kcal/mol

reactant: FC1(Cl)[CH:3]=[CH:4]1.O=[CH:1][B:2]1CS1
product: [O+]#[C:1][B-:2]1([CH:3]2C(F)(Cl)[CH2:4]2)CS1
bonds: broken C1–H5; formed B2–C3, H5–C4
barrier: 12 ± 1 kcal/mol
reaction energy: -66 ± 1 kcal/mol

reactant: F[C:3]1(Cl)C=[CH:4]1.O=C[B:1]1S[CH2:2]1
product: O=C[B:1]1S[CH2:2][CH:4]1/C=[C:3](/F)Cl
bonds: broken B1–C2, C3–C4; formed B1–C4, C2–C4
barrier: 15 ± 1 kcal/mol
reaction energy: -59 ± 1 kcal/mol

* * *

reactant: C1=[CH:3]P([N:2]=[O:1])C[CH2:4]1
product: C1=[CH:4]CP2[N:2]([OH:1])[CH:3]12
bonds: broken C4–H5; formed O1–H5, N2–C3
barrier: 33 ± 2 kcal/mol
reaction energy: 1 ± 2 kcal/mol

reactant: O=[N:1][P:2]1C=C[CH2:3]C1
product: C1=[P:2]C[CH:3]=C1.O=[NH:1]
bonds: broken N1–P2, C3–H4; formed N1–H4
barrier: 42 ± 2 kcal/mol
reaction energy: 25 ± 2 kcal/mol

reactant: O=[N:1][P:2]1CC[CH:4]=[CH:3]1
product: O=[N:1][C@H:3]1[P:2]2CC[C@H:4]21
bonds: broken N1–P2; formed N1–C3, P2–C4
barrier: 42 ± 2 kcal/mol
reaction energy: 17 ± 2 kcal/mol

reactant: C1=[CH:2]CCP1N=[O:1]
product: C1=P2=N[O:1][CH:2]1CC2
bonds: formed O1–C2
barrier: 47 ± 2 kcal/mol
reaction energy: 42 ± 2 kcal/mol

reactant: O=[N:1][P:2]1C=CC[CH2:3]1
product: O=[N:1][CH:3]1CC=C[PH:2]1
bonds: broken N1–P2, C3–H4; formed N1–C3, P2–H4
barrier: 62 ± 2 kcal/mol
reaction energy: 7 ± 2 kcal/mol

reactant: C1P([N:2]=[O:1])[CH:3]=[CH:4][CH2:5]1
product: C1P2[N:2]3[O:1][C@@H:5]1[CH2:4][C@@H:3]23
bonds: broken C5–H6; formed O1–C5, N2–C3, C4–H6
barrier: 64 ± 2 kcal/mol
reaction energy: -14 ± 2 kcal/mol

* * *

reactant: C/C=C/C([NH2:1])=[C:2]=NOCCC
product: C/C=C/C(=[NH:1])/[CH:2]=N/OCCC
bonds: broken N1–H3; formed C2–H3
barrier: 69 ± 1 kcal/mol
reaction energy: -21 ± 1 kcal/mol

reactant: CCCO[N:4]=[C:3]=C(N)/[CH:2]=C/[CH3:1]
product: CCCO[NH:4][C:3]1=C(N)[CH:2]1C=[CH2:1]
bonds: broken C1–H5; formed C2–C3, N4–H5
barrier: 70 ± 1 kcal/mol
reaction energy: 31 ± 1 kcal/mol

* * *

reactant: C=CC(=C=O)[C:1](=[O:2])[CH2:3][NH2:4]
product: C=CC(=C=O)[CH:1]([OH:2])[CH:3]=[NH:4]
bonds: broken C3–H5, N4–H6; formed C1–H5, O2–H6
barrier: 49 ± 1 kcal/mol
reaction energy: 12 ± 1 kcal/mol

reactant: O=C=C(C(=O)C[NH2:3])[CH:2]=[CH2:1]
product: O=C=C1C(=O)C[NH:3][CH2:1][CH2:2]1
bonds: broken N3–H4; formed C1–N3, C2–H4
barrier: 58 ± 1 kcal/mol
reaction energy: -11 ± 1 kcal/mol

reactant: C=[CH:1]C(C(=O)CN)=[C:2]=O
product: C=[C:1]=C(C(=O)CN)[CH:2]=O
bonds: broken C1–H3; formed C2–H3
barrier: 71 ± 1 kcal/mol
reaction energy: 16 ± 1 kcal/mol